Calculated barriers (gas phase, electronic energies; closed-shell steps only)

N[N:1]1CCO[CH:2]1[O:3][OH:4] → [NH2+]=[N:1]CCO[CH:2]=[O:3].[OH-:4] (loss of hydroxide): broken N1-C2, O3-O4; barrier 43.7 ± 2.1 kcal/mol

OOC1OC[CH2:3][N:2]1[NH2:1] → OOC1OC[CH:3]=[N:2]1.[NH3:1] (loss of ammonia): broken N1-N2, C3-H4; formed N1-H4; barrier 73.2 ± 0.6 kcal/mol

NN1C(OO)[O:3][CH2:2][CH2:1]1 → NN(C(OO)[OH:3])[CH:1]=[CH2:2] (rearrangement): broken C1-H4, C2-O3; formed O3-H4; barrier 84.7 ± 0.6 kcal/mol